Calculated relative energies of isomers, kJ/mol (electronic energies, gas phase; best shapes found; ±3 kJ/mol)

C=C1CCC(CC)SC1 < C=C(C)CCC(=S)CC < C=C(C=S)CCCCC < C=C(CS)C/C=C/CC
0, 59, 62, 82

---

CC(=C=O)/C=C/CS < C/C(C=O)=C/CC=S < CC(=C=O)C1CCS1 < C[C@@]1(C=O)[C@@H]2CS[C@@H]21
0, 5, 6, 46